Calculated reactions, lowest barriers found (gas phase, no zero-point energy; relative to separate molecules; products in contact; from a machine-learned potential, ±0.8 kcal/mol)

# C/N=C(\N)C=O.CC/C=C(/O)S
* CC/C=C(/O)[S-].CNC(=[NH2+])C=O, ΔE = 0.7 kcal/mol   barrier 2.5 kcal/mol  (hydrogen transfer between molecules)
* C/C=C/[C@](O)(S)[C@H](O)/C(N)=N/C, ΔE = -14.0 kcal/mol   barrier 34.8 kcal/mol  (addition)
* CCC(OC/C(N)=N/C)C(=O)S, ΔE = -21.6 kcal/mol   barrier 39.6 kcal/mol  (addition)
* C/C=C/[C@](O)(S)N(C)[C@H](N)C=O, ΔE = -0.1 kcal/mol   barrier 47.0 kcal/mol  (addition)